Isomers, calculated energies in kcal/mol (gas phase, electronic energies; best shapes found; machine-learned potential)

NCC(C=O)=C1CCCCC1  0.0
C=C(CCCC)/C(C=O)=C\N  9.1 ± 0.8
C=C(CCCC)C(=C=O)CN  19.4 ± 0.8
C=CCCC/C=C(/C=O)CN  20.7 ± 0.8
NCC1=CO[C@H]2CCC[C@H]1C2  63.7 ± 0.8

C=C(S)/C(C)=N/O  0.0
CC1=[N+]([O-])CC1S  14.5 ± 0.5
C/C=C(\S)CN=O  20.1 ± 0.5
C[C@]12S[C@H]1CN2O  20.6 ± 0.5
CC1=C(S)CN1O  22.1 ± 0.5
C/C([C]S)=N/CO  25.6 ± 0.5
CC1C(=[SH+])CN1[O-]  48.6 ± 0.5

CC1C(=O)CCC1(C)C  0.0
CC1=C(O)CCC1(C)C  10.2 ± 0.4
CCC(=O)C(C)=C(C)C  17.8 ± 0.4
C[C@H]1[C@@]2(C)CC[C@]1(O)C2  22.4 ± 0.4
CCC(C)(C)C(C)=C=O  23.9 ± 0.4
CCC(C)(C)CC=C=O  24.4 ± 0.4
C=CC(C)(C)CCC=O  25.9 ± 0.4
C=CC(C)(C)C(C)C=O  27.1 ± 0.4
C=C(C)CC/C(O)=C\C  30.2 ± 0.4

CO[C@]1(F)C=C[C@H](C)C1  0.0
CO[C@]1(F)C[C@@H]2C[C@@H]2C1  7.5 ± 0.6
CO[C@H]1C=C(F)C[C@H]1C  8.9 ± 0.6
CO[C@@]12C[C@@H](C)[C@@H]1[C@@H]2F  38.1 ± 0.6